[R]C=C=C with furan (addition): computed barriers for 7 substituents R (electronic energies, gas phase; relative to separate molecules; lowest routes found; machine-learned potential, ±3 kJ/mol)

R = chloromethyl: C=C=CCCl.c1ccoc1 → ClCC#CCC1C=COC1

barrier relative to R = H, reaction energy (kJ/mol)
- amino  2  -22
- chloromethyl  -1  -24
- methylthio  -2  -24
- 2-thienyl  -5  -31
- H  0  -20
- methyl  -7  -34
- mercapto  -2  -29
(R = H: 189 kJ/mol)